Isomers, calculated energies in kJ/mol (gas phase, no zero-point energy; best shapes found; ±3 kJ/mol)

isomer,energy
C=C1OCC(C)(N)O1,0
C=C1CC(N)(O)CO1,3
C#COCC(C)(N)O,177
CC1(N)CO[C]CO1,228

isomer,energy
N=CCC(O)C(=O)Cl,0
N/C=C\C(O)C(=O)Cl,6
N=CC/C(O)=C(\O)Cl,59
N=CC[C@@H]1O[C@]1(O)Cl,112

isomer,energy
C/C(=C\C=N/C#N)CO,0
N=C1C/C(=C\O)C2CN12,36
OCC1=CCN=C=NC1,80
C=C(CO)C1CN1C#N,88

isomer,energy
C#CO[C@@H](CO)C[C@@H](O)CCl,0
O[C@@H](CCl)C[C@@H]1COC[C]O1,53
OC[C@H]1C[C@H](CCl)OC[C]O1,79

isomer,energy
C[C@@]1(N)C(Br)=CN2C[C@@H]21,0
C/N=C/C(C)(N)C#CBr,101
C[C@@](N)(C#CBr)[C@H]1CN1,141
C[C@@]12[NH2+][C-]1[C@H](Br)N1C[C@@H]12,262

isomer,energy
CC=C=C1SCOC=C1C,0
CC=C=C=C(C)COC=S,83
C=C=COCSC#CCC,188